Computed reactions and barriers (gas phase, no zero-point energy; relative to separate molecules)

CN(C)/[CH:1]=C/[N+]([O-])=[O:2].C[OH:3]>>CN(C)[CH:1](/C=[N+](\[O-])[OH:2])[O:3]C
broken O3–H4; formed C1–O3, O2–H4
Ea = 2.08 ± 0.03 eV, ΔE = 0.05 ± 0.03 eV


C[C:1]#C[C@H:2](C)[C@@H:3](C)/N=[CH:4]/O>>C[C:1](=C=[CH:2]C)[CH:4](O)/N=[CH:3]\C
broken C2–C3; formed C1–C4
Ea = 1.77 ± 0.03 eV, ΔE = 0.50 ± 0.03 eV

C[C@H]([C@@H](C)C#C[CH3:1])/[N:2]=C/[OH:3]>>C[C@H]([C@@H](C)C#C[CH3:1])[NH:2]C=[O:3]
broken C1–H4, O3–H5; formed C1–H5, N2–H4
Ea = 2.64 ± 0.03 eV, ΔE = -0.56 ± 0.03 eV

C[C@@H]([C:2]#[C:1]C)[C@@H:3](C)/N=[CH:4]/O>>C[C@H]1/[C:2](=[CH:1]/C)[C@@H:4](O)N=[C:3]1C
broken C3–H5; formed C1–H5, C2–C4
Ea = 4.45 ± 0.09 eV, ΔE = -1.05 ± 0.03 eV